Isomers, calculated energies in eV (gas phase, electronic energies; best shapes found; from a machine-learned potential)

O=CN(N=S)C(=C\F)/C=N/O < O=C/N=N/SN(O)C=C=CF < O=C/[NH+]=N/SN([O-])C=C=CF
0.00, 1.26 ± 0.03, 1.83 ± 0.09

---

N#C[C@@H]1C(=O)NC[C@H]1C(N)=O < N#C[C@@H]1C(=O)NC(=O)[C@@H]1CN < N#C[C@H]1[C@H]2CN[C@]1(O)NC2=O < N#C[C@@H]1C(=O)N=C(O)[C@@H]1CN < N#C[C@@H]1C(O)=NC(=O)[C@@H]1CN
0.00, 0.07 ± 0.03, 0.74 ± 0.03, 0.76 ± 0.03, 0.80 ± 0.03

---

CSSC1CS1 < CSSCC=S < C=CSS(C)=S < C=[S+][CH-]SSC
0.00, 0.03 ± 0.02, 0.53 ± 0.02, 1.43 ± 0.02

---

CC(C)=C1C(=O)NC(=O)C1N < C=C(C)[C@@H]1C(=O)NC(=O)[C@@H]1N < C=C(C)CC(N)C(=O)N=C=O < CC(C)=CC(=O)NC(=O)C=N < C=C(C)[C@@H]1C(=N)OC(=O)[C@@H]1N
0.00, 0.26 ± 0.03, 0.99 ± 0.03, 1.00 ± 0.03, 1.02 ± 0.03

---

CC/C(C=O)=C\C=N < CC/C(C=O)=C/C=N < CCC1(C=O)C=CN1 < CC[C@@]12CO[C@@H]1C=N2 < CC[C@@]12N=C[C@@H]1[C@@H]2O
0.00, 0.10 ± 0.03, 0.87 ± 0.03, 1.59 ± 0.03, 1.79 ± 0.03

---

C/C=C1/C[C@@H]2N[C@@H]2S1 < C/C=C1\C[C@@H]2N[C@@H]2S1 < CCC12CC=CN1S2 < [C-]#[N+]CCC(=S)CC < CCC(=S)CC1C=N1 < C=C(CC)SC1C=N1 < C=C(CC)SN1C=C1
0.00, 0.05 ± 0.02, 0.19 ± 0.03, 0.21 ± 0.02, 1.12 ± 0.02, 1.34 ± 0.02, 3.11 ± 0.02